Reactions found by calculation (gas phase, electronic energies; reactants and products apart; closed-shell steps only; machine-learned potential)

C[SH:3].O/[CH:2]=[CH:1]\Br → C[S:3][CH:2](O)[CH2:1]Br (addition): broken S3–H4; formed C1–H4, C2–S3; barrier 43 ± 1 kcal/mol, ΔE -22 ± 1 kcal/mol

Br/C=[CH:1]\[OH:2].C[SH:3] → C[S:3]/[CH:1]=C\Br.[OH2:2] (exchange): broken C1–O2, S3–H4; formed C1–S3, O2–H4; barrier 63 ± 1 kcal/mol, ΔE -7 ± 1 kcal/mol

O/[CH:1]=C/C=[O:2].O[NH2:3] → O[CH:1](/C=C\[OH:2])[NH:3]O (addition): broken N3–H4; formed C1–N3, O2–H4; barrier 17 ± 1 kcal/mol, ΔE -14 ± 1 kcal/mol

N[OH:3].O/[CH:1]=C/C=[O:2] → N[O:3][CH:1](O)/C=C\[OH:2] (addition): broken O3–H4; formed C1–O3, O2–H4; barrier 17 ± 1 kcal/mol, ΔE -12 ± 1 kcal/mol

N[OH:3].O/C=C/[CH:1]=[O:2] → N[O:3][CH:1](/C=C/O)[OH:2] (addition): broken O3–H4; formed C1–O3, O2–H4; barrier 37 ± 1 kcal/mol, ΔE -9 ± 1 kcal/mol

C(=C/[OH:1])/C[c:2]1cccc[cH:3]1 → C1=C[C:2]2(CC=C[O:1]2)[CH2:3]C=C1 (rearrangement): broken O1–H4; formed O1–C2, C3–H4; barrier 62 ± 1 kcal/mol, ΔE 24 ± 1 kcal/mol

C(=[CH:1]/C[c:3]1cccc[cH:4]1)/[OH:2] → C1=C[C@@H:3]2C[C@@H:1](C=[O:2])[C@H:4]2C=C1 (rearrangement): broken O2–H5; formed C1–C4, C3–H5; barrier 73 ± 1 kcal/mol, ΔE 43 ± 1 kcal/mol

CC(C)/C=C\[OH:1].[SiH4:2] → CC(C)/C=C\[O:1][SiH3:2].[H:3][H:4] (exchange): broken O1–H3, Si2–H4; formed O1–Si2, H3–H4; barrier 43 ± 1 kcal/mol, ΔE -15 ± 1 kcal/mol

C[CH:1](C)/C=C\O.[SiH4:2] → C[C:1](C)(/C=C\O)[SiH3:2].[H:3][H:4] (exchange): broken C1–H3, Si2–H4; formed C1–Si2, H3–H4; barrier 80 ± 1 kcal/mol, ΔE 9 ± 1 kcal/mol

C[N+:4]([O-])=[CH2:3].O/C=C/[CH:1]1C[O:2]1 → C[N+:4]1([O-])[CH:1](/C=C/O)C[O:2][CH2:3]1 (two become one): broken C1–O2; formed C1–N4, O2–C3; barrier 32 ± 2 kcal/mol, ΔE -24 ± 1 kcal/mol

C[N+](=[CH2:2])[O-:3].O/C=C/[CH:1]1CO1 → CN([CH2:2][C:1]1(/C=C/O)CO1)[OH:3] (addition): broken C1–H4; formed C1–C2, H4–O3; barrier 45 ± 1 kcal/mol, ΔE -24 ± 1 kcal/mol

Cc1ccc(/[CH:1]=[CH:2]/O)cc1.[O+](=[O:3])[O-:4] → Cc1ccc([C@@H:1]2[C@@H:2](O)[O:3]O[O:4]2)cc1 ([3+2] cycloaddition): formed C1–O4, C2–O3; barrier -1 ± 1 kcal/mol, ΔE -59 ± 1 kcal/mol

Cc1ccc(/C=C/O)c[cH:1]1.[O+](=[O:2])[O-:3] → Cc1ccc(/C=C/O)c[c:1]1[O:2]O[OH:3] (addition): broken C1–H4; formed C1–O2, H4–O3; barrier 32 ± 2 kcal/mol, ΔE -46 ± 1 kcal/mol

C/N=C(\C)[CH:1]([CH2:2][SiH2:3]O)[O:4][OH:5] → C/N=C(\C)[C:1]([CH3:2])=[O:4].O[SiH2:3][OH:5] (fragmentation): broken C1–H6, C2–Si3, O4–O5; formed C2–H6, Si3–O5; barrier 48 ± 2 kcal/mol, ΔE -83 ± 1 kcal/mol

CC(Cl)[C:1](S)=[S:2].F[C:3]1=C[PH:4]C1 → C[C@@H](Cl)[C@H:1](S)[S:2][C@:3]1(F)C=[P:4]C1 (addition): broken P4–H5; formed C1–H5, S2–C3; barrier 14 ± 1 kcal/mol, ΔE -14 ± 1 kcal/mol

CC(Cl)C(=[S:1])[SH:2].F[C:3]1=[CH:4]PC1 → CC(Cl)C([S:1][C:3]1(F)CP[CH2:4]1)=[S:2] (addition): broken S2–H5; formed S1–C3, H5–C4; barrier 19 ± 1 kcal/mol, ΔE -24 ± 1 kcal/mol

CC(Cl)C(=[S:1])[SH:2].F[C:3]1=[CH:4]PC1 → C[C@@H](Cl)C([S:1][C@@H:4]1PC[C@H:3]1F)=[S:2] (addition): broken S2–H5; formed S1–C4, H5–C3; barrier 25 ± 1 kcal/mol, ΔE -26 ± 1 kcal/mol

CC(Cl)[C:1](S)=[S:2].FC1=[CH:3]P[CH2:4]1 → C[C@@H](Cl)[C@H:1](S)[S:2][C@@H:3]1P[CH:4]=C1F (addition): broken C4–H5; formed C1–H5, S2–C3; barrier 28 ± 1 kcal/mol, ΔE -13 ± 1 kcal/mol

CC(Cl)[C:1](S)=[S:2].F[C:3]1=C[PH:4]C1 → CC(Cl)[C:1](S)([SH:2])[P:4]12=C[C:3]1(F)C2 (two become one): broken P4–H5; formed C1–P4, S2–H5, C3–P4; barrier 45 ± 1 kcal/mol, ΔE -19 ± 1 kcal/mol

CC(=O)/C(C#[C:1]C)=N/C=[S:2] → CC(=O)C1=C=[C:1](C)[S:2]C=N1 (ring closure (ring of 6)): formed C1–S2; barrier 24 ± 1 kcal/mol, ΔE -1 ± 1 kcal/mol

CC1(C)P[CH2:1][O:2][N:3]1C=[O:4] → CC(C)(P[CH:1]=[O:2])/[N:3]=C\[OH:4] (rearrangement): broken C1–H5, O2–N3; formed O4–H5; barrier 56 ± 2 kcal/mol, ΔE -18 ± 1 kcal/mol

CC1(C)N(C=O)[O:3][CH2:2][PH:1]1 → CC(C)(N(C=O)[OH:3])[P:1]=[CH2:2] (rearrangement): broken P1–H4, C2–O3; formed O3–H4; barrier 63 ± 1 kcal/mol, ΔE 7 ± 1 kcal/mol

C[C:1]1([CH3:2])PCO[N:3]1C=O → C[C:1](PCO[NH:3]C=O)=[CH2:2] (rearrangement): broken C1–N3, C2–H4; formed N3–H4; barrier 67 ± 1 kcal/mol, ΔE 18 ± 1 kcal/mol

CC1(C)P[CH2:1]O[N:2]1C=O → CC1(C)P[CH-:1]O[NH+:2]1C=O (hydrogen shift): broken C1–H3; formed N2–H3; barrier 75 ± 1 kcal/mol, ΔE 74 ± 1 kcal/mol

CC1(C)PC[O:1][N:2]1[CH:3]=O → CC1(C)PC[O:1][C:3](=O)[NH:2]1 (rearrangement): broken O1–N2, C3–H4; formed O1–C3, N2–H4; barrier 80 ± 1 kcal/mol, ΔE -49 ± 1 kcal/mol

CC(=O)/[CH:1]=[CH:2]/O.F[B:3](F)[F:4] → CC(=O)[C@H:1]([C@@H:2](O)[F:4])[B:3](F)F (two become one): broken B3–F4; formed C1–B3, C2–F4; barrier 30 ± 1 kcal/mol, ΔE 17 ± 1 kcal/mol

CC(/[CH:1]=C/[OH:2])=[O:3].F[B:4](F)F → C/C([CH2:1]C=[O:2])=[O+:3]\[B-:4](F)(F)F (addition): broken O2–H5; formed C1–H5, O3–B4; barrier 58 ± 1 kcal/mol, ΔE -13 ± 1 kcal/mol

CC(/[CH:1]=C/O)=[O:2].F[B:3](F)F → CC(/[C:1](=C/O)[B-:3](F)(F)F)=[OH+:2] (addition): broken C1–H4; formed C1–B3, O2–H4; barrier 62 ± 1 kcal/mol, ΔE 11 ± 1 kcal/mol

C/C=[N+](/[C:2](O)=[CH2:1])[BH2-:3]CC#N → C/C=[N+]1/[C:2](O)([CH3:1])[BH-:3]1CC#N (rearrangement): broken B3–H4; formed C1–H4, C2–B3; barrier 54 ± 1 kcal/mol, ΔE -3 ± 1 kcal/mol